Calculated relative energies of isomers, kcal/mol (electronic energies, gas phase; best shapes found; from a machine-learned potential)

CC1=NSCC1S  0.0
C[C@]12NSC[C@H]1S2  13.8 ± 0.5
C=C1NSCC1S  17.7 ± 0.5
CS/N=C(/C)C=S  19.9 ± 0.5
C/C(S)=C(/C)N=S  37.4 ± 2.1
C[C@H]1N=[S+]C[C@@H]1[S-]  47.5 ± 2.1